Easiest reactions found, calculated (electronic energies, gas phase; relative to separate molecules)

**FC[C@H]1C[C@@H]1N=S**

| product | barrier (kcal/mol) | reaction energy (kcal/mol) | kind |
|---|---|---|---|
| FCC1CC=NS1 | 22.6 ± 2.1 | -42.8 ± 2.1 | [1,3] shift of a group |
| F/C=C\C/C=N/S | 35.6 ± 2.1 | -19.6 ± 2.1 |  |
| F/C=C/C/C=N/S | 39.6 ± 2.1 | -18.9 ± 2.1 |  |
| FCC1C/C1=N/S | 59.0 ± 2.1 | -2.0 ± 2.1 | [1,3] hydrogen shift |

---

**C1SN2NC12.C=C1CC1C#N**

| product | barrier (kcal/mol) | reaction energy (kcal/mol) | kind |
|---|---|---|---|
| C=C1C[C@H]1C(=N)N1[C@H]2CSN21 | 53.5 ± 0.8 | -9.7 ± 0.8 | addition |